Easiest reactions found, calculated (gas phase, electronic energies; reactants and products apart; closed-shell steps only; from a machine-learned potential)

# CC1CBC(=N)C1
* BC(=N)CC(=C)C, barrier 34.0 ± 0.5 kcal/mol; ΔE = +23.7 ± 0.5 kcal/mol
* B=CC(C)CC=N, barrier 48.1 ± 0.5 kcal/mol; ΔE = +39.9 ± 0.5 kcal/mol
* CC1CBN[C]C1, barrier 59.6 ± 0.5 kcal/mol; ΔE = +10.5 ± 0.5 kcal/mol
* C=CCBC(=C)N, barrier 69.4 ± 0.5 kcal/mol; ΔE = +12.7 ± 0.5 kcal/mol
* C=C(C)CBC=N, barrier 71.1 ± 2.1 kcal/mol; ΔE = +15.8 ± 0.5 kcal/mol
* [NH2+]=C1CC2C[BH-]1C2, barrier 81.5 ± 0.5 kcal/mol; ΔE = +11.8 ± 0.5 kcal/mol
* CC(C)CBC#N, barrier 89.5 ± 0.5 kcal/mol; ΔE = -12.8 ± 0.5 kcal/mol

---

# C/N=N/C(O)F.C=NC(C)CS
* CNN(C/N=C(/C)CS)C(O)F, barrier 28.1 ± 0.8 kcal/mol; ΔE = -16.6 ± 0.8 kcal/mol
* C/C(CS)=N/CN(C)NC(O)F, barrier 36.0 ± 0.8 kcal/mol; ΔE = -18.5 ± 0.8 kcal/mol

---

# C#N.CS(=O)CC#N
* C[S+](CC#N)/N=C\[O-], barrier 33.8 ± 0.6 kcal/mol; ΔE = -10.2 ± 0.6 kcal/mol
* C[S+]([CH-]C#N)OC=N, barrier 43.9 ± 0.6 kcal/mol; ΔE = +7.2 ± 0.6 kcal/mol
* CS(=O)C=C=NC=N, barrier 44.2 ± 0.6 kcal/mol; ΔE = +16.9 ± 0.6 kcal/mol
* [CH2-][S+](CC#N)OC=N, barrier 52.6 ± 0.6 kcal/mol; ΔE = +15.8 ± 0.6 kcal/mol
* C=NO[S+](C)[CH-]C#N, barrier 83.0 ± 0.6 kcal/mol; ΔE = +44.4 ± 0.6 kcal/mol

---

# C=C(CC#N)C1CO1
* C=[O+][CH-]C(=C)CC#N, barrier 57.3 ± 0.6 kcal/mol; ΔE = +38.0 ± 0.6 kcal/mol
* C=C(CC#N)C(C)=O, barrier 63.2 ± 2.1 kcal/mol; ΔE = -30.7 ± 0.6 kcal/mol
* C/C(=C\C=O)CC#N, barrier 65.8 ± 2.1 kcal/mol; ΔE = -24.2 ± 0.6 kcal/mol
* N#CCC1=CC1CO, barrier 74.8 ± 0.6 kcal/mol; ΔE = +22.2 ± 0.6 kcal/mol
* C#CC1CO1.C=C=N, barrier 85.5 ± 0.6 kcal/mol; ΔE = +65.8 ± 0.6 kcal/mol

---

# N#CCBr.S
* N=C(S)CBr, barrier 48.7 ± 0.4 kcal/mol; ΔE = -9.8 ± 0.3 kcal/mol
* N=C(Br)CS, barrier 51.3 ± 0.3 kcal/mol; ΔE = -10.0 ± 0.3 kcal/mol
* Br.N#CCS, barrier 52.8 ± 2.0 kcal/mol; ΔE = -2.5 ± 0.4 kcal/mol
* N=C=CBr.S, barrier 73.1 ± 0.3 kcal/mol; ΔE = +26.1 ± 0.4 kcal/mol

---

# CC(C)CC#N.S
* CC(C)CC(=N)S, barrier 48.2 ± 0.5 kcal/mol; ΔE = -4.4 ± 0.5 kcal/mol
* CC(C)C[C]NS, barrier 59.1 ± 0.5 kcal/mol; ΔE = +48.8 ± 0.5 kcal/mol
* CC(C)C/C=N/S, barrier 68.5 ± 2.1 kcal/mol; ΔE = +9.6 ± 0.5 kcal/mol